Lowest calculated barriers found (gas phase, electronic energies; products apart; closed-shell steps only; from a machine-learned potential)

# CC[C@@](C)(S)[C@@H](N)CBr

| product | barrier (kcal/mol) | reaction energy (kcal/mol) |
|---|---|---|
| C=C(CC)C(N)CBr.S | 65.5 ± 0.7 | 22.0 ± 0.6 |
| CC[C@@](C)(S)[C@@H]([NH3+])[CH-]Br | 66.0 ± 0.6 | 59.5 ± 0.6 |
| CC/C(C)=C(\N)CBr.S | 67.9 ± 0.6 | 15.9 ± 0.6 |
| CC.CC(=S)C(N)CBr | 76.6 ± 0.6 | 19.1 ± 0.6 |
| CCC(C)S.N=CCBr | 102.5 ± 0.6 | 21.3 ± 0.6 |

---

# C/C=C/NC(N)=C=O

| product | barrier (kcal/mol) | reaction energy (kcal/mol) |
|---|---|---|
| CC(C=N)OC#CN | 50.7 ± 0.6 | 29.6 ± 0.6 |
| CCC1NC(=N)C1=O | 54.6 ± 0.6 | -19.5 ± 0.6 |
| CC/C=N/C(N)=C=O | 63.8 ± 0.6 | -6.3 ± 0.6 |

---

# C=C(S)C(CN)NN

| product | barrier (kcal/mol) | reaction energy (kcal/mol) |
|---|---|---|
| C=CS.NC/C=N/N | 55.6 ± 2.1 | 15.3 ± 0.6 |
| CC(=S)C(CN)NN | 55.9 ± 0.6 | -6.3 ± 0.6 |
| C[C@@]1(S)[C@@H](N)[C@@H]1NN | 68.0 ± 2.1 | 6.5 ± 0.6 |

---

# CC1=CC2(CO1)CS2

| product | barrier (kcal/mol) | reaction energy (kcal/mol) |
|---|---|---|
| Cc1cc(CS)co1 | 36.9 ± 0.6 | -13.0 ± 0.6 |
| CC1=C/C(=C\S)CO1 | 39.9 ± 0.6 | -1.7 ± 0.6 |
| C=C1C=C(CS)CO1 | 56.9 ± 0.6 | 1.2 ± 0.6 |
| CC(=O)/C=C1\CCS1 | 66.6 ± 0.6 | -5.4 ± 0.6 |

---

# CC#CN(S)C1=NC1

| product | barrier (kcal/mol) | reaction energy (kcal/mol) |
|---|---|---|
| CC(=C=NS)CC#N | 33.0 ± 0.7 | -56.3 ± 0.6 |
| CC=C=[N+]([S-])C1=NC1 | 46.2 ± 0.6 | 12.9 ± 0.6 |

---

# C[C@@H]1NN[C@H](S)N1

| product | barrier (kcal/mol) | reaction energy (kcal/mol) |
|---|---|---|
| C[C@@H]1N[NH2+][C@H]([S-])N1 | 26.3 ± 0.5 | 15.9 ± 0.5 |
| C[C@@H]1NN[C@H]([S-])[NH2+]1 | 49.8 ± 0.5 | 15.6 ± 0.5 |

---

# N#CC1ONS1

| product | barrier (kcal/mol) | reaction energy (kcal/mol) |
|---|---|---|
| N#CC=O.N=S | 23.3 ± 2.0 | -16.7 ± 2.0 |
| N=C=CSN=O | 58.6 ± 2.1 | -8.4 ± 0.4 |

---

# Oc1cnsc1

| product | barrier (kcal/mol) | reaction energy (kcal/mol) |
|---|---|---|
| OC1(C=S)C=N1 | 71.6 ± 2.1 | 47.8 ± 0.4 |
| Oc1[c-][nH+]sc1 | 77.1 ± 0.4 | 37.5 ± 0.4 |
| O=C1C=NSC1 | 77.5 ± 0.5 | 7.0 ± 0.4 |
| OC1=CN=[SH]#C1 | 86.3 ± 0.4 | 74.9 ± 0.4 |

---

# C/N=C(\S)CC(CN)C(=N)O

| product | barrier (kcal/mol) | reaction energy (kcal/mol) |
|---|---|---|
| C/N=C(\S)CC(CN)C(N)=O | 29.6 ± 0.8 | -14.5 ± 0.8 |
| C/N=C1/CC(CN)C(O)=N1.S | 64.5 ± 0.8 | 4.2 ± 0.8 |
| CC(CN)C(=N)O.CN=C=S | 78.7 ± 0.8 | 5.1 ± 0.8 |
| C/N=C(\S)CCCN.N=C=O | 84.3 ± 0.8 | 6.5 ± 0.8 |

---

# NC1C/C(=C(/Br)C(=O)F)N1

| product | barrier (kcal/mol) | reaction energy (kcal/mol) |
|---|---|---|
| N=CC/C(N)=C(/Br)C(=O)F | 29.5 ± 0.7 | -9.2 ± 0.7 |
| [NH3+]C1CC(/C(Br)=C(\[O-])F)=N1 | 52.8 ± 0.7 | 38.7 ± 0.7 |
| F.NC1C=C(C(Br)=C=O)N1 | 60.6 ± 0.7 | 47.6 ± 0.7 |

---

# C=CC(OC)=C(C)C

| product | barrier (kcal/mol) | reaction energy (kcal/mol) |
|---|---|---|
| C=C(C)/C(=C\C)OC | 40.7 ± 0.3 | -0.4 ± 0.3 |
| C=C[C-]([O+]=C)C(C)C | 59.8 ± 0.3 | 42.2 ± 0.3 |
| C=O.CC=C=C(C)C | 61.4 ± 0.3 | 23.5 ± 0.3 |
| C=C[C@@]1(OC)C[C@H]1C | 74.9 ± 0.3 | 11.6 ± 0.3 |

---

# COC(C)(Cl)/N=C/CCN

| product | barrier (kcal/mol) | reaction energy (kcal/mol) |
|---|---|---|
| C/C(Cl)=N/CCCN.C=O | 47.1 ± 0.7 | 13.7 ± 0.7 |
| C/C(Cl)=N\CCCN.C=O | 55.4 ± 0.7 | 18.3 ± 0.7 |
| C/C=N/C(C)(Cl)OC.C=N | 79.0 ± 2.1 | 21.5 ± 0.7 |